Computed reactions, easiest found (gas phase, no zero-point energy; reactants and products apart; closed-shell steps only)

Reactions of O=C1CP(O)C1.O=NC(=O)N1NO1
  O=NC(O)(OC1=CP(O)C1)N1NO1   barrier 30.5 ± 2.2 kcal/mol, ΔE -7.4 ± 2.2 kcal/mol  (addition)

Reactions of C=NC(=C=C(C)OC)C(O)O
  C=NC(=C=C(C)OC)C=O.O   barrier 44.9 ± 0.8 kcal/mol, ΔE 10.6 ± 0.8 kcal/mol  (loss of water)
  C=NC#CC(C)OC.O=CO   barrier 48.8 ± 0.8 kcal/mol, ΔE 10.7 ± 0.8 kcal/mol  (loss of formic acid)
  C=NC(C#CC)C(O)O.C=O   barrier 53.8 ± 0.8 kcal/mol, ΔE 15.4 ± 0.8 kcal/mol  (loss of formaldehyde)
  C/N=C(\C1=C(OC)C1)C(O)O   barrier 59.4 ± 0.8 kcal/mol, ΔE 15.4 ± 0.8 kcal/mol
  CN=C=C=C(C)OC.O=CO   barrier 59.6 ± 0.8 kcal/mol, ΔE 1.6 ± 0.8 kcal/mol  (loss of formic acid)
  CC/N=C(\C#COC)C(O)O   barrier 79.7 ± 0.8 kcal/mol, ΔE 6.4 ± 0.8 kcal/mol  ([1,5] shift of a group)

Reactions of C#CC(C)(S)CO
  C=C=C(C)S.C=O   barrier 46.4 ± 0.5 kcal/mol, ΔE 18.3 ± 0.5 kcal/mol  (loss of formaldehyde)
  C=C1SC1(C)CO   barrier 61.8 ± 0.5 kcal/mol, ΔE -12.2 ± 0.5 kcal/mol
  C=C1OCC1(C)S   barrier 76.8 ± 0.5 kcal/mol, ΔE -8.6 ± 0.5 kcal/mol
  CC12COC[C-]1[SH+]2   barrier 79.8 ± 0.5 kcal/mol, ΔE 30.9 ± 0.5 kcal/mol

Reactions of CC1=C=C(F)C(C)=CN1
  CC#C/C(F)=C(/C)C=N   barrier 29.5 ± 0.6 kcal/mol, ΔE 8.2 ± 0.6 kcal/mol  (ring opening)

Reactions of C=CCCF.CP1CC=CC1
  C[C@H](CCF)[C@@H]1C=CP(C)C1   barrier 36.5 ± 0.8 kcal/mol, ΔE -23.3 ± 0.8 kcal/mol  (addition)
  CP1CCC(C/C=C\CF)C1   barrier 40.3 ± 0.8 kcal/mol, ΔE -20.2 ± 0.8 kcal/mol  (addition)
  CP1CCC(/C=C\CCF)C1   barrier 58.9 ± 2.1 kcal/mol, ΔE -22.0 ± 0.8 kcal/mol  (addition)
  C=CC[C@H]1[C@@H]2CP(C)C[C@H]12.F   barrier 70.1 ± 0.8 kcal/mol, ΔE -3.6 ± 0.8 kcal/mol
  C[C@H](CCF)[C@H]1C=CCP1C   barrier 79.1 ± 0.8 kcal/mol, ΔE -25.5 ± 0.8 kcal/mol  (addition)
  CP1C[C@H]2CCC[C@@H](F)[C@H]2C1   barrier 86.7 ± 0.8 kcal/mol, ΔE -46.2 ± 0.8 kcal/mol

Reactions of C=C[C@H]1C[C@@](F)(S)C=C=N1
  C=CC1CC(=S)C=C=N1.F   barrier 36.2 ± 0.7 kcal/mol, ΔE 1.6 ± 0.7 kcal/mol  (loss of hydrogen fluoride)
  C=CC(C)N=C=CC(F)=S   barrier 74.6 ± 0.7 kcal/mol, ΔE -25.2 ± 0.7 kcal/mol

Reactions of C=C(Cl)S/C(C)=C/CO
  C/C(Cl)=[S+]\[C-](C)/C=C\O   barrier 50.3 ± 0.6 kcal/mol, ΔE 23.5 ± 0.6 kcal/mol  ([1,6] hydrogen shift)
  C=CC(=C)SC(=C)Cl.O   barrier 63.7 ± 0.7 kcal/mol, ΔE 10.3 ± 0.6 kcal/mol  (loss of water)
  C#CCl.CC(=S)CCO   barrier 67.5 ± 0.6 kcal/mol, ΔE 38.2 ± 0.6 kcal/mol
  C=C(Cl)S[C@H](C)[C@H]1CO1   barrier 74.1 ± 0.6 kcal/mol, ΔE 11.7 ± 0.6 kcal/mol

Reactions of CC(=N)/C(S)=C\S
  C/C(N)=C(\S)C=S   barrier 25.7 ± 0.5 kcal/mol, ΔE -11.3 ± 0.5 kcal/mol  ([1,5] hydrogen shift)

Reactions of C/C=C(\CO)CSC
  C=C(CC)CO.C=S   barrier 41.9 ± 0.6 kcal/mol, ΔE 28.8 ± 0.6 kcal/mol

Reactions of COC(=O)CC(=N)CBr
  C=C(O)OC.N#CCBr   barrier 48.9 ± 0.6 kcal/mol, ΔE 36.1 ± 0.6 kcal/mol
  CO/C(O)=C/C(=N)CBr   barrier 68.3 ± 0.6 kcal/mol, ΔE 20.3 ± 0.6 kcal/mol  ([1,3] hydrogen shift)
  COC1(O)C/C(=C\Br)N1   barrier 73.2 ± 0.6 kcal/mol, ΔE 32.4 ± 0.6 kcal/mol
  C=C(O)OC.N=C=CBr   barrier 83.2 ± 0.6 kcal/mol, ΔE 62.2 ± 0.6 kcal/mol
  COC(=O)/C=C(/N)CBr   barrier 85.9 ± 0.6 kcal/mol, ΔE -3.5 ± 0.6 kcal/mol  ([1,3] hydrogen shift)
  COC(=O)CCC(=N)Br   barrier 91.2 ± 0.7 kcal/mol, ΔE -3.3 ± 0.6 kcal/mol
  COC(C)=O.N#CCBr   barrier 95.9 ± 0.7 kcal/mol, ΔE 10.1 ± 0.6 kcal/mol
  C=O.N=C(CBr)C[C]O   barrier 108.3 ± 0.6 kcal/mol, ΔE 88.2 ± 0.6 kcal/mol  (loss of formaldehyde)

Reactions of C=CC=C=CC(C)(C)C(=O)Br
  C=CC#C[C@H]1C(C)(C)[C@]1(O)Br   barrier 50.7 ± 0.8 kcal/mol, ΔE 25.2 ± 0.8 kcal/mol
  C#CC(C=C)OC(Br)=C(C)C   barrier 55.2 ± 0.8 kcal/mol, ΔE 34.7 ± 0.8 kcal/mol  ([3,3] sigmatropic shift)
  CC1(C)C=C2C=CCC1(Br)O2   barrier 60.8 ± 0.8 kcal/mol, ΔE 15.7 ± 0.8 kcal/mol
  Br.CC1(C)C=C=CC=CC1=O   barrier 63.2 ± 2.1 kcal/mol, ΔE 21.4 ± 0.8 kcal/mol  (loss of hydrogen bromide)
  CC(C)(C(=O)Br)C1=CC=CC1   barrier 69.6 ± 0.8 kcal/mol, ΔE -31.2 ± 0.8 kcal/mol
  C#C.C#CCC(C)(C)C(=O)Br   barrier 75.1 ± 0.8 kcal/mol, ΔE 43.0 ± 0.8 kcal/mol  (loss of acetylene)

Reactions of C#C[C@H]1O[C@@H](CO)CC1=C
  C=C1CC(CO)OC12C=C2   barrier 64.9 ± 0.4 kcal/mol, ΔE 10.6 ± 0.4 kcal/mol
  C#C[C@@]12C[C@@H]1C[C@H](CO)O2   barrier 67.8 ± 0.5 kcal/mol, ΔE 6.7 ± 0.4 kcal/mol
  C#CCC(CO)OC=C=C   barrier 69.0 ± 0.4 kcal/mol, ΔE 30.4 ± 0.4 kcal/mol
  C#CC(O)C(=C)/C=C/CO   barrier 82.8 ± 0.5 kcal/mol, ΔE 9.5 ± 0.4 kcal/mol